Lowest calculated barriers found (gas phase, electronic energies; products apart; closed-shell steps only; ±3 kJ/mol)

Start: C=C1NCC(C)(C)NO1
- C=C1[N-]CC(C)(C)[NH2+]O1: activation energy 190 kJ/mol; ΔE = 188 kJ/mol
- CC1=NCC(C)(C)NO1: activation energy 218 kJ/mol; ΔE = -62 kJ/mol
- CC1(C)CNC2(C)ON12: activation energy 245 kJ/mol; ΔE = -36 kJ/mol
- C=C=NCC(C)(C)NO: activation energy 310 kJ/mol; ΔE = 70 kJ/mol
- C#CNCC(C)(C)NO: activation energy 352 kJ/mol; ΔE = 134 kJ/mol
- C=NC(=C)ONC(C)C: activation energy 447 kJ/mol; ΔE = 66 kJ/mol

Start: O=C1CN[C@H](F)O[C@H]1S
- F.O=C1CN=COC1S: activation energy 156 kJ/mol; ΔE = 32 kJ/mol
- O=C(C=S)CNC(O)F: activation energy 167 kJ/mol; ΔE = 20 kJ/mol
- O=CC(=O)CNC(F)S: activation energy 220 kJ/mol; ΔE = 42 kJ/mol
- O=C(C/N=C\F)C(O)S: activation energy 258 kJ/mol; ΔE = 22 kJ/mol
- O[C@]12CN1[C@H](F)O[C@H]2S: activation energy 273 kJ/mol; ΔE = 68 kJ/mol
- CN[C@H](F)O[C@H]1SC1=O: activation energy 286 kJ/mol; ΔE = 82 kJ/mol

Start: CCOC(O)CC(O)O
- CCO.O=CCC(O)O: activation energy 189 kJ/mol; ΔE = 63 kJ/mol
- CCOC(O)CC=O.O: activation energy 207 kJ/mol; ΔE = 50 kJ/mol
- CCOC(O)/C=C/O.O: activation energy 303 kJ/mol; ΔE = 91 kJ/mol
- CCOC(O)/C=C\O.O: activation energy 304 kJ/mol; ΔE = 73 kJ/mol
- CCO.O/C=C\C(O)O: activation energy 313 kJ/mol; ΔE = 88 kJ/mol